Calculated start, saddle point and product (gas phase, electronic energies; from a machine-learned potential, ±3 kJ/mol)

C=CO[C@@](Cl)(OC)[C@@H](C)N → CC=O.CO/C(Cl)=C(/C)N (loss of acetaldehyde)

Reactant (Å):
C 2.598 1.994 0.627
C 1.800 1.234 -0.116
O 0.447 1.464 -0.136
C -0.354 0.372 -0.473
Cl -2.020 1.080 -0.577
O 0.078 -0.081 -1.693
C -0.760 -0.916 -2.495
C -0.323 -0.676 0.655
C -0.467 -0.037 2.031
N -1.290 -1.736 0.392
H 3.663 1.842 0.584
H 2.198 2.778 1.252
H 2.152 0.450 -0.770
H -1.032 -1.823 -1.968
H -1.655 -0.369 -2.787
H -0.167 -1.141 -3.375
H 0.673 -1.119 0.569
H -0.412 -0.818 2.788
H 0.317 0.691 2.226
H -1.432 0.460 2.119
H -1.159 -2.479 1.064
H -2.226 -1.373 0.534

Transition state (Å), 235 kJ/mol above it:
C 2.346 0.630 0.832
C 2.096 1.135 -0.451
O 1.081 1.841 -0.671
C -0.568 0.491 -0.583
Cl -1.702 1.802 -0.579
O -0.304 -0.042 -1.777
C -1.373 -0.796 -2.361
C -0.272 -0.214 0.615
C -0.820 0.341 1.911
N -0.258 -1.659 0.457
H 3.167 -0.055 0.990
H 2.015 1.214 1.681
H 2.664 0.733 -1.300
H -1.577 -1.677 -1.756
H -2.262 -0.175 -2.455
H -1.021 -1.090 -3.343
H 0.988 0.000 0.714
H -0.321 -0.147 2.748
H -0.648 1.413 1.983
H -1.893 0.161 1.997
H 0.444 -2.068 1.059
H -1.151 -2.043 0.739

Product (Å), at -3 kJ/mol:
C 2.679 0.638 0.797
C 1.971 1.444 -0.247
O 1.697 2.615 -0.130
C -0.987 0.096 -0.526
Cl -1.676 1.664 -0.798
O -0.599 -0.581 -1.640
C -1.656 -0.867 -2.556
C -0.726 -0.394 0.694
C -0.989 0.317 1.977
N -0.051 -1.618 0.821
H 3.625 0.279 0.389
H 2.863 1.243 1.680
H 1.704 0.901 -1.172
H -2.445 -1.434 -2.058
H -2.069 0.053 -2.962
H -1.216 -1.458 -3.352
H 2.082 -0.242 1.044
H -0.045 0.539 2.478
H -1.527 1.244 1.822
H -1.574 -0.320 2.643
H -0.400 -2.177 1.587
H -0.030 -2.146 -0.038

Bond lengths, start to saddle to product (Å; atoms in order): O3–C4 1.40, 2.13, 3.70; C8–H17 1.09, 1.28, 2.83; C1–H17 3.66, 1.50, 1.09